Calculated start, saddle point and product (gas phase, no zero-point energy; ±0.6 kcal/mol)

CCC([SiH3])C(C)(F)F → CC/C=C(/C)F.F[SiH3]

Start (Å)
C -2.39 -0.27 -0.76
C -1.14 0.60 -0.83
C -0.07 0.25 0.23
Si 0.84 1.84 0.69
C 0.88 -0.85 -0.23
C 1.71 -1.50 0.84
F 0.18 -1.83 -0.88
F 1.72 -0.33 -1.19
H -2.15 -1.32 -0.92
H -2.86 -0.17 0.22
H -3.11 0.04 -1.51
H -1.44 1.64 -0.70
H -0.68 0.54 -1.82
H -0.57 -0.12 1.13
H 2.04 1.58 1.51
H 1.22 2.57 -0.53
H -0.11 2.66 1.47
H 1.06 -1.98 1.56
H 2.34 -2.25 0.37
H 2.33 -0.76 1.34

Saddle point (Å), 34.2 kcal/mol above the start
C -2.52 -0.28 -0.17
C -1.34 0.62 -0.51
C -0.08 0.24 0.25
Si 1.31 1.73 0.08
C 0.72 -0.82 -0.25
C 1.44 -1.81 0.58
F 0.53 -1.20 -1.49
F 2.25 0.28 -0.60
H -2.31 -1.32 -0.42
H -2.74 -0.23 0.89
H -3.41 0.02 -0.72
H -1.58 1.66 -0.27
H -1.14 0.60 -1.59
H -0.21 0.16 1.32
H 2.37 1.88 1.09
H 1.46 2.39 -1.23
H 0.27 2.64 0.69
H 0.74 -2.63 0.77
H 2.30 -2.19 0.04
H 1.75 -1.37 1.52

Product (Å), -15.5 kcal/mol from the start
C -3.05 0.04 0.27
C -1.62 0.51 0.04
C -0.62 -0.42 0.66
Si 2.38 1.99 -0.91
C 0.34 -1.07 0.02
C 1.34 -2.03 0.56
F 0.50 -0.88 -1.32
F 3.03 0.69 -0.27
H -3.21 -0.94 -0.19
H -3.26 -0.06 1.33
H -3.77 0.74 -0.16
H -1.50 1.51 0.46
H -1.42 0.59 -1.03
H -0.70 -0.61 1.72
H 2.96 3.16 -0.24
H 2.72 2.01 -2.35
H 0.93 1.95 -0.71
H 1.25 -2.99 0.06
H 2.35 -1.65 0.40
H 1.17 -2.17 1.63

Bond lengths, start to saddle to product (Å; atoms in order): C3-Si4 1.89, 2.03, 4.16; C5-F8 1.38, 1.92, 3.22; Si4-F8 3.00, 1.85, 1.59